[R]C1CN1 with methaniminium (hydrogen transfer between molecules): calculated barriers against R (gas phase, electronic energies; relative to the pair in contact; products in contact; lowest routes found; ±0.5 kcal/mol)

R = acetyl: C=[NH2+].CC(=O)C1CN1 → C=N.CC(=O)C1C[NH2+]1

| R | barrier (kcal/mol) | reaction energy (kcal/mol) |
|---|---|---|
| formyl | 0.8 | -1.4 |
| acetyl | 0.5 | -2.3 |
| ethynyl | 0.8 | -1.0 |
| chloromethyl | 0.9 | -1.0 |
| methylthio | 2.1 | -0.9 |
| hydroxy | 1.8 | 1.1 |
| methylsulfinyl | 1.4 | -0.2 |
| chloro | 2.0 | 1.3 |
| mercapto | 1.2 | -0.4 |